Computed barriers for different R in [R]C#N with methyl vinyl ether (gas phase, electronic energies; relative to separate molecules; closed-shell steps only; lowest routes found; from a machine-learned potential)

R = methoxy: C=COC.COC#N → C/N=C(\CC=O)OC

| R | barrier (kcal/mol) | reaction energy (kcal/mol) |
|---|---|---|
| fluoro | 57 ± 2 | -44 ± 1 |
| trifluoromethoxy | 59 ± 2 | -40 ± 1 |
| methoxy | 62 ± 2 | -37 ± 1 |
| carboxy | 66 ± 1 | -26 ± 1 |
| chloromethyl | 72 ± 2 | -22 ± 1 |
| dimethylphosphino | 73 ± 2 | -13 ± 1 |
| silyl | 76 ± 1 | -6 ± 1 |